Computed reactant, transition state and product (gas phase, electronic energies; ±0.7 kcal/mol)

CN(N)C(Cl)=C=CCl → CN=N.ClC#CCCl

Reactant (Å):
C 1.55 1.45 -0.32
N 1.01 0.19 0.19
N 0.46 0.39 1.48
C 0.19 -0.54 -0.67
Cl 0.83 -0.82 -2.25
C -0.97 -1.06 -0.34
C -2.07 -1.68 -0.01
Cl -3.65 -0.99 -0.25
H 2.05 1.28 -1.27
H 0.76 2.20 -0.45
H 2.27 1.81 0.41
H -0.52 0.65 1.39
H 0.48 -0.51 1.95
H -2.11 -2.67 0.44

Transition state (Å), 58 kcal/mol above it:
C 1.15 1.50 -0.24
N 1.12 0.18 0.40
N 0.28 0.12 1.40
C 0.38 -0.99 -1.21
Cl 1.51 -0.98 -2.42
C -0.70 -1.40 -0.74
C -1.49 -1.45 0.39
Cl -3.04 -0.60 0.37
H 1.64 1.43 -1.21
H 0.15 1.92 -0.36
H 1.74 2.16 0.39
H -0.33 0.96 1.42
H -0.57 -0.75 1.17
H -1.57 -2.39 0.93

Product (Å), at 21 kcal/mol:
C 1.18 1.78 0.03
N 1.14 0.78 1.08
N 0.11 0.68 1.76
C 0.34 -1.36 -1.72
Cl 1.37 -1.07 -2.95
C -0.41 -1.57 -0.80
C -1.29 -1.82 0.32
Cl -2.68 -0.68 0.32
H 1.34 1.27 -0.92
H 0.25 2.37 -0.01
H 2.03 2.43 0.21
H -0.61 1.37 1.45
H -0.77 -1.67 1.26
H -1.71 -2.82 0.28

Changing bonds at start, saddle and product (Å; atoms numbered as listed): N2-C4 1.39, 2.12, 3.61; N3-H13 1.01, 1.23, 2.56; C7-H13 3.43, 1.40, 1.09


C[C@@H]1C2=CCO[C@@]1(F)OC2 → C=C/C(=C\C)COC(=O)F

Reactant (Å):
C -1.33 0.15 -1.53
C -0.96 -0.30 -0.13
C -0.33 0.66 0.87
C 0.79 1.29 0.49
C 1.41 0.73 -0.76
O 1.34 -0.72 -0.66
C 0.23 -1.23 0.01
F 0.06 -2.47 -0.47
O 0.42 -1.36 1.41
C -0.21 -0.22 2.08
H -2.34 -0.17 -1.77
H -0.67 -0.28 -2.28
H -1.30 1.24 -1.63
H -1.81 -0.79 0.35
H 1.44 1.74 1.23
H 2.46 0.97 -0.81
H 0.93 1.05 -1.69
H 0.48 0.14 2.84
H -1.15 -0.55 2.53

Transition state (Å), 29 kcal/mol above it:
C -1.31 0.08 -1.56
C -0.99 -0.25 -0.12
C -0.33 0.59 0.82
C 0.78 1.36 0.48
C 1.36 1.09 -0.74
O 1.37 -1.05 -0.57
C 0.33 -1.38 0.07
F -0.24 -2.56 -0.34
O 0.42 -1.44 1.49
C -0.18 -0.25 2.06
H -2.31 -0.28 -1.80
H -0.62 -0.42 -2.24
H -1.29 1.15 -1.75
H -1.78 -0.83 0.36
H 1.42 1.72 1.29
H 2.42 1.27 -0.88
H 0.80 0.89 -1.64
H 0.50 0.17 2.79
H -1.13 -0.50 2.53

Product (Å), at -35 kcal/mol:
C -1.86 0.94 -1.31
C -1.37 0.05 -0.22
C -0.23 0.17 0.48
C 0.81 1.18 0.26
C 1.27 1.58 -0.92
O 2.30 -3.10 0.31
C 1.33 -2.50 0.60
F 0.13 -2.79 0.07
O 1.26 -1.50 1.46
C 0.02 -0.77 1.62
H -2.92 1.16 -1.17
H -1.76 0.46 -2.28
H -1.31 1.88 -1.34
H -2.03 -0.77 0.05
H 1.26 1.59 1.16
H 2.05 2.32 -0.99
H 0.90 1.15 -1.85
H 0.19 -0.22 2.55
H -0.81 -1.47 1.76

Changing bonds at start, saddle and product (Å; atoms numbered as listed): C2-C7 1.52, 1.75, 3.80; C5-O6 1.46, 2.15, 4.94